[R]CBr with acetaldehyde enolate (substitution at carbon): computed barriers against R (electronic energies, gas phase; relative to the pair in contact; products in contact; lowest routes found; machine-learned potential, ±0.7 kcal/mol)

R = dimethylphosphino: C=C[O-].CP(C)CBr → C=COCP(C)C.[Br-]

R,barrier relative to R = H / kcal/mol,reaction energy / kcal/mol
fluoro,3,-35
2-oxopropyl,7,-27
H,0,-30
ethynyl,3,-29
dimethylphosphino,8,-27
isopropyl,4,-29
allyl,3,-29
difluoromethyl,10,-28
4-cyanophenyl,3,-29
trimethylsilyl,1,-25
2-furyl,5,-27
formyl,0,-26
nitro,2,-30
methoxymethyl,7,-28
methoxy,2,-29
benzyl,6,-26
(R = H: 5 kcal/mol)